Calculated reactions (electronic energies, gas phase; reactants and products apart; machine-learned potential, ±0.7 kcal/mol)

C=C[C@:1]([C@H](C)O)([OH:2])[O:3]CN>>C=C[C:1](C(C)O)=[O:2].NC[OH:3]
broken C1–O3, O2–H4; formed O3–H4
activation energy 44.2 kcal/mol, reaction energy 4.3 kcal/mol

C[C@H](O)[C@:2](O)(C=[CH2:1])[O:3][CH2:4]N>>CC(O)/[C:2](O)=C/[CH3:1].N[CH:4]=[O:3]
broken C2–O3, C4–H5; formed C1–H5
activation energy 45.2 kcal/mol, reaction energy -11.9 kcal/mol

C[C@H](O)[C@@](O)(OC[NH2:3])[CH:2]=[CH2:1]>>C[C@H](O)[C@@]1(O)OC[NH:3][C@@H:2]1[CH3:1]
broken N3–H4; formed C1–H4, C2–N3
activation energy 56.7 kcal/mol, reaction energy -20.9 kcal/mol

NCO[C@@:2](O)(C=[CH2:1])[C@@H:3](O)[CH3:4]>>NCO/[C:2](O)=C/[CH3:1].O[CH:3]=[CH2:4]
broken C2–C3, C4–H5; formed C1–H5
activation energy 63.4 kcal/mol, reaction energy 21.2 kcal/mol

C=[CH:1][C@:2](OCN)([C@H](C)O)[OH:3]>>C=[CH2:1].CC(O)[C:2](OCN)=[O:3]
broken C1–C2, O3–H4; formed C1–H4
activation energy 72.9 kcal/mol, reaction energy -3.3 kcal/mol

C[C@@H]([C@@](O)(OCN)[CH:2]=[CH2:1])[OH:3]>>C[C@H]1[C@@](O)(OCN)[CH2:2][CH2:1][O:3]1
broken O3–H4; formed C1–O3, C2–H4
activation energy 74.7 kcal/mol, reaction energy -10.5 kcal/mol

CC[C:1]1([Cl:2])C(C)=[C:3]1F>>CC[C:1]1=C(C)[C:3]1(F)[Cl:2]
broken C1–Cl2; formed Cl2–C3
activation energy 25.0 kcal/mol, reaction energy -10.5 kcal/mol

CC[C:1]1([Cl:2])C(F)=C1[CH3:3]>>CC[C:1]1=C(F)C1=[CH2:3].[ClH:2]
broken C1–Cl2, C3–H4; formed Cl2–H4
activation energy 29.5 kcal/mol, reaction energy 26.1 kcal/mol

CC#C[NH:3]C#[N:4].[SiH3]CC[CH:2]=[O:1]>>CC#C[N:3]=C=[N:4][CH:2](CC[SiH3])[OH:1]
broken N3–H5; formed O1–H5, C2–N4
activation energy 20.2 kcal/mol, reaction energy -12.4 kcal/mol

C[C:3]#C[NH:4]C#N.[SiH3]CC[CH:2]=[O:1]>>C[C:3](=C=[N:4]C#N)[CH:2](CC[SiH3])[OH:1]
broken N4–H5; formed O1–H5, C2–C3
activation energy 22.6 kcal/mol, reaction energy -26.5 kcal/mol

N#CN[C:4]#C[CH3:3].[SiH3]CC[CH:2]=[O:1]>>N#CN[C:4](=C=[CH2:3])[CH:2](CC[SiH3])[OH:1]
broken C3–H5; formed O1–H5, C2–C4
activation energy 31.8 kcal/mol, reaction energy -22.2 kcal/mol

CC#C[NH:1]C#[N:2].O=CCC[SiH3]>>CC#C[N:1]=C=[NH:2].O=CCC[SiH3]
broken N1–H3; formed N2–H3
activation energy 37.6 kcal/mol, reaction energy 0.1 kcal/mol

C[C:3]#C[NH:4]C#N.[SiH3]CC[CH:2]=[O:1]>>C[C:3](=C=[N:4]C#N)[O:1][CH2:2]CC[SiH3]
broken N4–H5; formed O1–C3, C2–H5
activation energy 41.0 kcal/mol, reaction energy -13.3 kcal/mol